Isomers by computed energy, kJ/mol (electronic energies, gas phase; best shapes found; ±3 kJ/mol)

| isomer | energy |
|---|---|
| C[C@H]1N=C[C@@](Cl)([C@H](N)Cl)O1 | 0 |
| C[C@H]1N=C[C@H](N)C(Cl)(Cl)O1 | 29 |
| C/C=N/[C@H](Cl)C(=O)[C@H](N)Cl | 46 |
| CC(O)/N=C\C(Cl)=C(/N)Cl | 80 |